Calculated relative energies of isomers, kJ/mol (electronic energies, gas phase; best shapes found; machine-learned potential, ±3 kJ/mol)

CC1=N[C@H](C)[C@]2(C)C[C@H]12  0
C/C=C(/C)CC1N=C1C  136
C=C(C)C(C)N1C=C1C  294

---

C=C/N=C/SSC(=O)O  0
O=C(O)SC/C=N\C=S  0
C=C/N=C\SSC(=O)O  6
C=CN(C=S)OC(=O)S  183
C=CN(C=S)OC(O)=S  206